Lowest calculated barriers found (gas phase, no zero-point energy; ±3 kJ/mol)

C[BH2-]C(C)(C#[O+])C1CCC1

| product | barrier (kJ/mol) | reaction energy (kJ/mol) |
|---|---|---|
| CBC(C)(C=O)C1CCC1 | 38 | -78 |
| BC(C)(C(C)=O)C1CCC1 | 92 | -50 |
| BCC(C)(C=O)C1CCC1 | 170 | -33 |
| BCC(=O)C(C)C1CCC1 | 248 | -66 |